Loss of hydrogen cyanide: 9 computed examples (gas phase, electronic energies; relative to the pair in contact; ±3 kJ/mol)

(barrier; kJ/mol)
C=C[O-].N=C[N+](=O)[O-] | C#N.C=CO.O=N[O-] | 3
N=COC(F)(F)F.[O-]O | C#N.OO.[O-]C(F)(F)F | 7
CS(=O)(=O)C=N.[CH2-]C#N | C#N.CC#N.CS(=O)[O-] | 13
CC(=O)OC=N.[CH2-]C#N | C#N.CC#N.CC(=O)[O-] | 17
CC(=O)[O-].N=COC(F)(F)F | C#N.CC(=O)O.[O-]C(F)(F)F | 19
C[S-].N=COC(F)(F)F | C#N.CS.[O-]C(F)(F)F | 26
C=C[O-].N=C[N+](=O)[O-] | C#N.CC=O.O=N[O-] | 49
N=COC(F)(F)F.[O-]O | C#N.[O-]C(F)(F)F.[O-][OH2+] | 61
C#CC=N.[C-]#N | C#N.C#N.[C-]#C | 145